Computed reactions, easiest found (electronic energies, gas phase; ±3 kJ/mol)

{
  "reactant": "CCC(=C=O)/C(N)=N/C",
  "reactions_kj_mol": [
    {
      "product": "CCC1=C(N)N(C)C1=O",
      "barrier": 60,
      "reaction_energy": 13,
      "type": "ring closure (ring of 4)"
    },
    {
      "product": "C/C=C(C=O)/C(N)=N/C",
      "barrier": 280,
      "reaction_energy": -8,
      "type": "[1,3] hydrogen shift"
    }
  ]
}